Calculated reactions, lowest barriers found (electronic energies, gas phase; relative to the pair in contact; products in contact; from a machine-learned potential)

reaction, reaction energy, barrier (kcal/mol)
CCBr.[OH-]>>CCO.[Br-],-45.6 ± 0.4,2.5 ± 0.4
CCBr.[OH-]>>C=C.O.[Br-],-38.1 ± 0.4,4.2 ± 0.3
CCBr.[OH-]>>C[CH-]Br.O,+4.7 ± 0.3,6.2 ± 0.3
CCBr.[OH-]>>CO.[CH2-]Br,+17.6 ± 0.3,84.4 ± 0.3
CC(C)(C)CBr.[F-]>>CC(C)(C)CF.[Br-],-29.2 ± 0.6,12.5 ± 0.6
CC(C)(C)CBr.[F-]>>CC(C)(F)CBr.[CH3-],+56.9 ± 0.5,83.1 ± 0.6